Lowest calculated barriers found (electronic energies, gas phase; ±0.8 kcal/mol)

C=C(C#C/C(O)=N/C)C1=NC1

| product | reaction energy (kcal/mol) | barrier (kcal/mol) | kind |
|---|---|---|---|
| C=C=C=C(CC#N)/C(O)=N/C | -34.8 | 35.4 |  |
| CN1CC(C2=NC2)=C=C=C1O | +30.4 | 50.9 | ring closure (ring of 6) |